Easiest reactions found, calculated (gas phase, electronic energies; relative to separate molecules; machine-learned potential, ±0.6 kcal/mol)

Start: C#N.O=C(O)CC1CO1

| product | barrier (kcal/mol) | reaction energy (kcal/mol) |
|---|---|---|
| N=COC(=O)CC1CO1 | 23.2 | -3.6 |
| N=CO/C(O)=C/C1CO1 | 46.2 | +14.7 |
| N#CC(CO)CC(=O)O | 56.2 | -41.6 |